Calculated reactions, lowest barriers found (electronic energies, gas phase; reactants and products apart; closed-shell steps only)

Reactant: C#C[SiH2]C.CC[C@H]1C[C@H]1O
Product: CC[C@H]1C[C@H]1O/C=C/[SiH2]C
Barrier: 51.0 ± 0.7 kcal/mol
Reaction energy: -27.5 ± 0.7 kcal/mol

Reactant: C#C[SiH2]C.CC[C@H]1C[C@H]1O
Product: C=C([SiH2]C)[C@]1(CC)C[C@H]1O
Barrier: 82.1 ± 0.7 kcal/mol
Reaction energy: -31.6 ± 0.7 kcal/mol

---

Reactant: NC1=NCC1Cl.[SiH3]/C=C/C=S
Product: N[C@]1([C@@H](S)/C=C/[SiH3])N=C[C@@H]1Cl
Barrier: 34.9 ± 0.8 kcal/mol
Reaction energy: -11.2 ± 0.8 kcal/mol

Reactant: NC1=NCC1Cl.[SiH3]/C=C/C=S
Product: [SiH3]/C=C/CSNC1=NCC1Cl
Barrier: 51.9 ± 0.8 kcal/mol
Reaction energy: -7.0 ± 0.8 kcal/mol

---

Reactant: C=C/C(=C/C)B(C)NC
Product: C=[NH+][B-]1(C)/C(=C\C)C1C
Barrier: 56.1 ± 0.6 kcal/mol
Reaction energy: 48.0 ± 0.6 kcal/mol

Reactant: C=C/C(=C/C)B(C)NC
Product: C=C/C(CC)=[B-](\C)[NH+]=C
Barrier: 66.9 ± 2.1 kcal/mol
Reaction energy: 34.6 ± 0.7 kcal/mol

Reactant: C=C/C(=C/C)B(C)NC
Product: C=CC1(CC)B(C)N1C
Barrier: 71.7 ± 0.7 kcal/mol
Reaction energy: 30.8 ± 0.7 kcal/mol

Reactant: C=C/C(=C/C)B(C)NC
Product: C=CC1(CC)CNB1C
Barrier: 101.7 ± 0.7 kcal/mol
Reaction energy: 10.2 ± 0.6 kcal/mol

---

Reactant: C=C[B-]1(C)[NH2+]O1.SSCBr
Product: CC(SSCBr)[B-]1(C)[NH2+]O1
Barrier: 29.8 ± 0.7 kcal/mol
Reaction energy: -29.3 ± 0.7 kcal/mol

Reactant: C=C[B-]1(C)[NH2+]O1.SSCBr
Product: C[B-]1(CCSSCBr)[NH2+]O1
Barrier: 31.6 ± 0.7 kcal/mol
Reaction energy: -26.5 ± 0.7 kcal/mol

---

Reactant: N#CCc1cccc([N+]#N)c1
Product: N#[N+]c1cccc(C2C=N2)c1
Barrier: 78.8 ± 2.1 kcal/mol
Reaction energy: 36.0 ± 0.8 kcal/mol

Reactant: N#CCc1cccc([N+]#N)c1
Product: N#C[C@@H]1[C@@H]2C=C([N+]#N)C=C[C@H]12
Barrier: 79.9 ± 2.2 kcal/mol
Reaction energy: 33.5 ± 0.8 kcal/mol

---

Reactant: CBC#CCC1(Br)CCO1
Product: Br.CBC#C/C=C1\CCO1
Barrier: 31.9 ± 0.7 kcal/mol
Reaction energy: 14.1 ± 0.8 kcal/mol

Reactant: CBC#CCC1(Br)CCO1
Product: Br.CBC#CCC1=CCO1
Barrier: 36.0 ± 0.7 kcal/mol
Reaction energy: 28.2 ± 0.7 kcal/mol

Reactant: CBC#CCC1(Br)CCO1
Product: C=C.CBC#CCC(=O)Br
Barrier: 59.8 ± 0.7 kcal/mol
Reaction energy: 4.3 ± 0.7 kcal/mol

Reactant: CBC#CCC1(Br)CCO1
Product: CBC#C/C=C(/Br)CCO
Barrier: 61.1 ± 0.7 kcal/mol
Reaction energy: -8.0 ± 0.7 kcal/mol

Reactant: CBC#CCC1(Br)CCO1
Product: CBC#C/C=C(\Br)CCO
Barrier: 62.5 ± 0.7 kcal/mol
Reaction energy: -8.0 ± 0.7 kcal/mol

Reactant: CBC#CCC1(Br)CCO1
Product: C=C(Br)CC#CBC.C=O
Barrier: 66.0 ± 2.1 kcal/mol
Reaction energy: 17.2 ± 0.7 kcal/mol

Reactant: CBC#CCC1(Br)CCO1
Product: BrC1=CCO1.C=C=CBC
Barrier: 71.5 ± 0.7 kcal/mol
Reaction energy: 40.0 ± 0.7 kcal/mol